Calculated reaction path (gas phase, no zero-point energy; ±0.6 kcal/mol)

CC[C@@]12N[C@@H]1C2(C)C → CCC(=N)C=C(C)C

Reactant (Å):
C 1.085 1.787 1.541
C -0.243 1.444 0.871
C -0.345 0.006 0.519
N -0.742 -1.121 1.409
C -1.391 -0.889 0.086
C -0.120 -0.827 -0.715
C -0.213 -0.076 -2.020
C 0.847 -1.986 -0.725
H 1.228 1.188 2.439
H 1.124 2.839 1.822
H 1.916 1.583 0.868
H -1.074 1.703 1.534
H -0.365 2.039 -0.036
H -1.364 -0.717 2.114
H -2.435 -0.745 -0.126
H 0.749 0.372 -2.273
H -0.960 0.717 -1.978
H -0.484 -0.754 -2.829
H 0.861 -2.478 0.244
H 1.854 -1.637 -0.960
H 0.556 -2.712 -1.487

Transition state (Å), 27.3 kcal/mol above it:
C 1.012 1.754 1.298
C -0.395 1.442 0.803
C -0.594 -0.034 0.608
N -0.554 -0.933 1.636
C -1.588 -0.760 -0.239
C -0.245 -0.827 -0.748
C 0.097 0.124 -1.876
C 0.584 -2.088 -0.726
H 1.226 1.217 2.221
H 1.133 2.819 1.488
H 1.757 1.453 0.561
H -1.134 1.772 1.538
H -0.609 1.982 -0.116
H -0.870 -0.463 2.491
H -2.259 -1.546 0.083
H 1.117 0.499 -1.779
H -0.594 0.961 -1.937
H 0.030 -0.422 -2.818
H 0.429 -2.628 0.203
H 1.645 -1.861 -0.832
H 0.293 -2.725 -1.563

Product (Å), at -43.1 kcal/mol:
C 0.854 1.878 1.194
C -0.612 1.484 1.015
C -0.838 0.020 1.300
N -1.354 -0.389 2.404
C -0.449 -1.057 0.374
C 0.066 -1.060 -0.869
C 0.433 0.107 -1.736
C 0.326 -2.382 -1.537
H 1.165 1.698 2.222
H 1.002 2.935 0.975
H 1.508 1.300 0.545
H -1.226 2.056 1.713
H -0.962 1.737 0.015
H -1.598 0.409 2.991
H -0.647 -2.026 0.821
H 1.492 0.048 -1.995
H 0.247 1.077 -1.296
H -0.119 0.046 -2.676
H 0.045 -3.218 -0.902
H 1.383 -2.479 -1.794
H -0.233 -2.451 -2.472

Bond lengths, start to saddle to product (Å; atoms in order): C3–C6 1.51, 1.61, 2.59; N4–C5 1.49, 2.15, 2.32


COC(C)(S)C(N)=S → CO[C@]1(C)S[C@@]1(N)S

Reactant (Å):
C 1.617 -1.328 0.152
O 0.610 -0.834 -0.726
C 0.076 0.434 -0.395
C -0.848 0.794 -1.551
S 1.403 1.680 -0.248
C -0.794 0.321 0.880
N -1.353 -0.887 0.981
S -1.111 1.543 1.933
H 1.313 -1.246 1.197
H 2.549 -0.786 0.015
H 1.751 -2.374 -0.109
H -0.256 0.876 -2.460
H -1.602 0.018 -1.683
H -1.333 1.745 -1.351
H 0.869 2.261 0.839
H -1.114 -1.602 0.313
H -2.007 -1.065 1.720

Transition state (Å), 25.7 kcal/mol above it:
C 1.686 -1.435 -0.470
O 0.328 -1.014 -0.571
C 0.017 0.353 -0.253
C -0.701 0.927 -1.466
S 1.350 1.387 0.376
C -0.872 0.289 0.963
N -1.134 -0.886 1.468
S -1.576 1.702 1.653
H 2.064 -1.334 0.546
H 2.325 -0.862 -1.137
H 1.677 -2.481 -0.768
H 0.031 1.015 -2.265
H -1.508 0.266 -1.783
H -1.099 1.914 -1.247
H -0.472 2.375 1.157
H -0.751 -1.670 0.955
H -1.596 -0.996 2.354

Product (Å), at +12.8 kcal/mol:
C 1.385 -1.510 -1.103
O 0.188 -1.219 -0.397
C -0.008 0.130 -0.136
C -0.329 0.957 -1.350
S 1.126 0.869 1.116
C -0.683 0.352 1.163
N -1.119 -0.788 1.858
S -1.886 1.663 1.412
H 2.240 -1.078 -0.581
H 1.348 -1.134 -2.126
H 1.474 -2.591 -1.123
H 0.502 0.934 -2.051
H -1.216 0.548 -1.835
H -0.518 1.989 -1.077
H -1.026 2.677 1.283
H -0.578 -1.602 1.600
H -1.129 -0.646 2.857

Bond lengths, start to saddle to product (Å; atoms in order): S5–H15 1.34, 2.22, 2.82; S5–C6 2.82, 2.55, 1.88; S8–H15 2.37, 1.39, 1.34


N[C@H]1C(F)=CC[C@H]1S → N/C=C(\F)CCC=S

Reactant (Å):
N -1.911 -0.283 -0.995
C -0.486 -0.362 -0.788
C 0.228 0.951 -0.961
F -0.186 1.806 -1.891
C 1.294 1.105 -0.182
C 1.461 -0.120 0.681
C 0.076 -0.795 0.601
S -0.988 -0.297 1.987
H -2.301 -1.209 -1.097
H -2.358 0.134 -0.188
H -0.093 -1.058 -1.536
H 1.976 1.939 -0.211
H 2.227 -0.780 0.265
H 1.743 0.105 1.707
H 0.133 -1.878 0.688
H -0.806 1.022 1.838

Transition state (Å), 50.8 kcal/mol above it:
N -1.832 -0.498 -1.203
C -0.472 -0.404 -0.817
C 0.117 0.938 -0.897
F -0.655 1.931 -1.310
C 1.012 1.207 0.211
C 1.401 -0.180 0.723
C 0.001 -0.806 0.743
S -0.997 -0.141 2.017
H -2.144 -1.456 -1.200
H -2.422 0.024 -0.566
H 0.142 -1.113 -1.373
H 1.751 1.991 0.095
H 2.073 -0.697 0.034
H 1.846 -0.143 1.712
H -0.062 -1.892 0.739
H 0.254 1.520 1.008

Product (Å), at +11.4 kcal/mol:
N -1.666 -0.116 -2.298
C -0.752 -0.164 -1.239
C -0.310 0.904 -0.581
F -0.850 2.111 -0.909
C 0.731 1.023 0.474
C 1.349 -0.296 0.902
C 0.522 -1.173 1.796
S -0.891 -0.806 2.485
H -2.312 -0.888 -2.296
H -2.163 0.761 -2.341
H -0.356 -1.137 -0.998
H 1.521 1.679 0.102
H 1.652 -0.887 0.034
H 2.278 -0.102 1.447
H 0.969 -2.145 1.996
H 0.289 1.518 1.342

Bond lengths, start to saddle to product (Å; atoms in order): C2–C7 1.56, 1.68, 3.44; S8–H16 1.34, 2.31, 2.85; C5–H16 2.91, 1.14, 1.09